Easiest reactions found, calculated (gas phase, no zero-point energy; products apart; closed-shell steps only)

# CO[C@@H]1CC2=NO[C@@H]21
  COC(C=O)CC#N   barrier 22.4 ± 2.1 kcal/mol   reaction energy -92.4 ± 0.6 kcal/mol

---

# N=C1CNN(C(=S)Cl)S1
  S=C1CNN=C(Cl)SN1   barrier 40.0 ± 2.1 kcal/mol   reaction energy -1.1 ± 0.7 kcal/mol
  C=N.N=c1snc(Cl)s1   barrier 56.4 ± 0.7 kcal/mol   reaction energy -5.9 ± 0.7 kcal/mol
  N#CCNN(S)C(=S)Cl   barrier 67.8 ± 0.6 kcal/mol   reaction energy 6.9 ± 0.7 kcal/mol
  NC1=CNN(C(=S)Cl)S1   barrier 73.3 ± 0.6 kcal/mol   reaction energy 7.6 ± 0.6 kcal/mol